Calculated reaction energies (electronic energies, gas phase; relative to separate molecules; products apart, ions in contact; closed-shell steps only; machine-learned potential)

Reactions of BC1(F)CSCC1=C

| product | reaction energy (kcal/mol) |
|---|---|
| B.C=C1CSC=C1F | 29.9 ± 0.6 |
| C=C1BC(F)CSC1 | -11.2 ± 0.6 |
| BC(F)(C=S)C(=C)C | 15.7 ± 0.6 |

* * *

Reactions of C=C/C=C1/CS1.CC(C)C

| product | reaction energy (kcal/mol) |
|---|---|
| CC(C)CCC/C=C1/CS1 | -18.5 ± 0.7 |
| C=C[C@H](C(C)C)[C@@]1(C)CS1 | -25.6 ± 0.7 |

* * *

Reactions of NCON(O)O.S=C1CCSN1

| product | reaction energy (kcal/mol) |
|---|---|
| NCON=O.O.SC1=CCSN1 | -17.2 ± 0.8 |

* * *

Reactions of C=CNCS.CSc1csnc1C

| product | reaction energy (kcal/mol) |
|---|---|
| CSC1=CSNC1(C)C/C=N/CS | 4.8 ± 0.9 |
| C=C1C(SC)=CSN1C(C)NCS | 8.6 ± 0.9 |
| C=CNCS[C@H]1SN=C(C)[C@@H]1SC | -0.7 ± 0.9 |
| C=C[N-]CS.CSC1=C(C)N=[S+]C1 | 56.1 ± 2.2 |

* * *

Reactions of C#CN(O)C=S.FOC1CON1

| product | reaction energy (kcal/mol) |
|---|---|
| O[N+](=C=CF)C=S.[O-]C1CON1 | -19.9 ± 2.2 |

* * *

Reactions of C=C1N[C@H](Br)[C@@H]2O[C@H]12

| product | reaction energy (kcal/mol) |
|---|---|
| Br.C=C1N=C[C@@H]2O[C@H]12 | 18.8 ± 0.6 |
| C=C1CC(=O)C(Br)N1 | -27.9 ± 0.6 |